Computed reactions and their energies (gas phase, electronic energies; reactants and products apart; closed-shell steps only; machine-learned potential, ±0.5 kcal/mol)

{"reactant": "C#CC/C=C\\[N+](=O)[O-].CCO", "reactions_kcal_mol": [{"product": "C#CC/C=C\\OCC.O=NO", "reaction_energy": -3}]}

{"reactant": "CC1(P)NCS1", "reactions_kcal_mol": [{"product": "C/C(P)=[NH+]/C[S-]", "reaction_energy": 12, "type": "ring opening"}, {"product": "C/C(P)=[NH+]\\C[S-]", "reaction_energy": 16, "type": "ring opening"}, {"product": "CC(=P)NCS", "reaction_energy": -12}, {"product": "C=[NH+]C(C)(P)[S-]", "reaction_energy": 16, "type": "ring opening"}]}

{"reactant": "COC1=C(CO)CC1O", "reactions_kcal_mol": [{"product": "C=C(CO)/C(=C/O)OC", "reaction_energy": -5, "type": "ring opening"}, {"product": "CO[C@@]12O[C@@H]1C[C@H]2CO", "reaction_energy": 9}, {"product": "C=C1CC(O)=C1OC.O", "reaction_energy": 8, "type": "loss of water"}, {"product": "CO/C(C=O)=C(/C)CO", "reaction_energy": -14}]}

{"reactant": "C=C(C)/C(N)=C1\\OCC1=S", "reactions_kcal_mol": [{"product": "C=C(C)C(=N)C1=C(S)CO1", "reaction_energy": 12, "type": "[1,5] hydrogen shift"}, {"product": "CC1=C(N)C(=C=S)OCC1", "reaction_energy": -4, "type": "[1,5] shift of a group"}]}

{"reactant": "C=C=NN(C)C(C)=O", "reactions_kcal_mol": [{"product": "C=NC(C)=O.CC#N", "reaction_energy": -21}]}

{"reactant": "C[C@@H]1N[C@H](NN)[C@H]1OSO", "reactions_kcal_mol": [{"product": "C=C[C@H](OSO)[C@H](N)NN", "reaction_energy": -2}]}